Computed reactions and their energies (gas phase, no zero-point energy; ±0.4 kcal/mol)

# ClC1=NCC1Cl
* C=N/C(Cl)=C/Cl, reaction energy -2.5 kcal/mol
* ClCC1N=C1Cl, reaction energy 15.6 kcal/mol
* ClC1=CCN1Cl, reaction energy 32.3 kcal/mol